[R]CC(=O)Cl with imidazole: calculated barriers against R (gas phase, electronic energies; reactants and products apart; lowest routes found; ±0.8 kcal/mol)

R = acetoxy: CC(=O)OCC(=O)Cl.c1c[nH]cn1 → CC(=O)OCC(=O)n1ccnc1.Cl

R,barrier relative to R = H / kcal/mol,reaction energy / kcal/mol
dimethylamino,-1.7,-3.4
H,0.0,-4.5
fluoro,0.5,-3.5
tert-butyl,0.7,-3.5
acetoxy,2.2,-2.3
(R = H: 34.2 kcal/mol)